Calculated reaction energies (gas phase, electronic energies; products apart, ions in contact; closed-shell steps only; machine-learned potential, ±0.5 kcal/mol)

**O=C1C=C(F)CC1**
  OC1=C=C(F)CC1   reaction energy +53.9 kcal/mol  ([1,3] hydrogen shift)
  OC1=CCC(F)=C1   reaction energy +16.2 kcal/mol  ([1,3] hydrogen shift)
  C=C(F)CC=C=O   reaction energy +27.7 kcal/mol
  C/C=C(/F)C=C=O   reaction energy +24.6 kcal/mol
  OC1=CC(F)=CC1   reaction energy +15.6 kcal/mol  ([1,5] hydrogen shift)
  F.O=C1C=C=CC1   reaction energy +75.8 kcal/mol  (loss of hydrogen fluoride)


**C=CC(=C)N(CC)CN**
  CCN(CN)C1=CCC1   reaction energy +5.1 kcal/mol  (ring closure (ring of 4))
  C=C/C(C)=N/CC.C=N   reaction energy +13.3 kcal/mol
  C=C/C(C)=N\CC.C=N   reaction energy +13.8 kcal/mol
  C=C.C=C/C(C)=N/CN   reaction energy +17.0 kcal/mol  (loss of ethylene)
  C/C=C1/CNCN1CC   reaction energy -11.4 kcal/mol
  C=CC1(C)NCN1CC   reaction energy +8.2 kcal/mol
  C=C1CCC(C)N1CN   reaction energy -23.8 kcal/mol


**C=C(/C=N/C)CC#CC**
  C=N/C=C(\C)CC#CC   reaction energy +0.2 kcal/mol  ([1,5] hydrogen shift)


**C[C@@H](O)[C@@H](C)C(=O)/N=C\N**
  C[C@@H](O)[C@@H](C)/C(O)=N/C=N   reaction energy +6.2 kcal/mol  ([1,5] hydrogen shift)
  C[C@H]1O[C@@H](N)N=C(O)[C@@H]1C   reaction energy +2.7 kcal/mol
  C/C(=C(O)\N=C/N)C(C)O   reaction energy +18.8 kcal/mol  ([1,3] hydrogen shift)
  CC=O.CCC(=O)/N=C\N   reaction energy +15.7 kcal/mol  (loss of acetaldehyde)
  C[C@H]1C(O)=N[C@H](N)C[C@H]1O   reaction energy +3.1 kcal/mol


**CC(C)CN[O-]**
  C[C-](C)CNO   reaction energy +18.3 kcal/mol  ([1,4] hydrogen shift)
  CC(C)C=N.[OH-]   reaction energy -34.8 kcal/mol  (loss of hydroxide)
  CC(C)C[N-]O   reaction energy +11.5 kcal/mol  ([1,2] hydrogen shift)
  C1[N-]O1.CCC   reaction energy +30.1 kcal/mol
  CC(C)CO[NH-]   reaction energy +17.6 kcal/mol  ([1,2] shift of a group)


**CP(C)CN[O-]**
  [CH2-]P(C)CNO   reaction energy +8.9 kcal/mol  ([1,5] hydrogen shift)
  CP(C)C=N.[OH-]   reaction energy -37.3 kcal/mol  (loss of hydroxide)
  CP(C)C[N-]O   reaction energy +9.4 kcal/mol  ([1,2] hydrogen shift)